Computed barriers for different R in [R]c1ccco1 with hydrogen bromide (addition) (gas phase, no zero-point energy; relative to separate molecules; lowest routes found; ±0.6 kcal/mol)

R = fluoro: Br.Fc1ccco1 → FC1(Br)CC=CO1

R,barrier relative to R = H / kcal/mol,reaction energy / kcal/mol
dimethylamino,-29,-9
methylthio,-12,-3
2-hydroxyethyl,-10,-2
ethyl,-8,-4
cyclobutyl,-8,-5
trimethylsilyl,-7,-1
methyl,-6,-4
4-chlorophenyl,-6,1
methoxymethyl,-5,-5
chloromethyl,-4,-5
hydroxymethyl,-4,-7
dimethylphosphino,-4,-2
silyl,-4,1
isopropyl,-4,-4
fluoro,-3,-9
fluoromethyl,-1,-5
H,0,-4
ethynyl,2,3
(R = H: 32 kcal/mol)